Easiest reactions found, calculated (gas phase, electronic energies; reactants and products apart; closed-shell steps only; from a machine-learned potential)

{
  "reactant": "C=C([SiH3])C(C)(C)C",
  "reactions_ev": [
    {
      "product": "CC(=[SiH2])C(C)(C)C",
      "reaction_energy": 0.81,
      "barrier": 3.12,
      "error": 0.02,
      "type": "[1,3] hydrogen shift"
    },
    {
      "product": "C=C1[SiH2]CC1(C)C.[H][H]",
      "reaction_energy": 1.29,
      "barrier": 3.74,
      "error": 0.02,
      "type": "loss of hydrogen"
    },
    {
      "product": "CC(C)(C)C1=C[SiH2]1.[H][H]",
      "reaction_energy": 1.92,
      "barrier": 4.05,
      "error": 0.02,
      "type": "loss of hydrogen"
    }
  ]
}

* * *

{
  "reactant": "C=C(Cl)C(C)=O.CN1NC1=C=O",
  "reactions_ev": [
    {
      "product": "C/C([O-])=C(/Cl)CC(=O)C1=[NH+]N1C",
      "reaction_energy": 0.22,
      "barrier": 0.8,
      "error": 0.09,
      "type": "addition"
    }
  ]
}

* * *

{
  "reactant": "C#C[C@]1(C)OC(=O)NS[C@@H]1O",
  "reactions_ev": [
    {
      "product": "CC1=C=COC(=O)NSC1O",
      "reaction_energy": 0.09,
      "barrier": 1.76,
      "error": 0.04,
      "type": "[3,3] sigmatropic shift"
    },
    {
      "product": "C=C=C(C)OC(=O)NSC=O",
      "reaction_energy": -0.21,
      "barrier": 1.77,
      "error": 0.04
    },
    {
      "product": "C#C[C@]1(C)OC(O)=NS[C@@H]1O",
      "reaction_energy": 0.24,
      "barrier": 1.9,
      "error": 0.03,
      "type": "[1,3] hydrogen shift"
    },
    {
      "product": "C#CC(C)(C=O)O/C(O)=[NH+]\\[S-]",
      "reaction_energy": 1.39,
      "barrier": 2.15,
      "error": 0.03
    },
    {
      "product": "C=C1N2S[C@H](O)[C@@]1(C)OC2=O",
      "reaction_energy": -0.92,
      "barrier": 2.54,
      "error": 0.03
    },
    {
      "product": "C#C[C@](C)(O)[C@@H](O)SN=C=O",
      "reaction_energy": 0.35,
      "barrier": 2.78,
      "error": 0.03
    }
  ]
}

* * *

{
  "reactant": "O=S(=O)(O)OCS",
  "reactions_ev": [
    {
      "product": "C=S.O=S(=O)(O)O",
      "reaction_energy": 0.75,
      "barrier": 1.32,
      "error": 0.02
    },
    {
      "product": "O=S(=O)=O.OCS",
      "reaction_energy": 1.11,
      "barrier": 1.65,
      "error": 0.02
    },
    {
      "product": "O=S1(O)(O)OCS1",
      "reaction_energy": 1.81,
      "barrier": 2.07,
      "error": 0.02
    },
    {
      "product": "O.O=S1(=O)OCS1",
      "reaction_energy": 0.87,
      "barrier": 2.99,
      "error": 0.02,
      "type": "loss of water"
    }
  ]
}

* * *

{
  "reactant": "CO/C(Br)=C(\\C)CC#N",
  "reactions_ev": [
    {
      "product": "CO[C@@]1(Br)[C@@H](C#N)[C@H]1C",
      "reaction_energy": 0.31,
      "barrier": 3.1,
      "error": 0.03
    },
    {
      "product": "CC(C)(CC#N)C(=O)Br",
      "reaction_energy": -1.31,
      "barrier": 3.15,
      "error": 0.03,
      "type": "[1,3] shift of a group"
    },
    {
      "product": "CO/C(Br)=C(\\C)C1C=N1",
      "reaction_energy": 1.83,
      "barrier": 3.35,
      "error": 0.09
    },
    {
      "product": "C=C=C(Br)OC.C=C=N",
      "reaction_energy": 2.91,
      "barrier": 3.83,
      "error": 0.03
    },
    {
      "product": "CO/C(C)=C(\\Br)CC#N",
      "reaction_energy": 0.14,
      "barrier": 3.96,
      "error": 0.03
    }
  ]
}

* * *

{
  "reactant": "CO/C(=C\\SC)CO",
  "reactions_ev": [
    {
      "product": "COC1(CSC)CO1",
      "reaction_energy": 0.32,
      "barrier": 2.56,
      "error": 0.02
    },
    {
      "product": "COC/C(O)=C/SC",
      "reaction_energy": -0.16,
      "barrier": 3.38,
      "error": 0.03
    },
    {
      "product": "C=O.CO/C=C\\SC",
      "reaction_energy": 0.91,
      "barrier": 3.56,
      "error": 0.09,
      "type": "loss of formaldehyde"
    },
    {
      "product": "CO.CSC=C=CO",
      "reaction_energy": 1.18,
      "barrier": 3.6,
      "error": 0.02,
      "type": "loss of methanol"
    }
  ]
}

* * *

{
  "reactant": "O=C=C1SC(F)OC1=O",
  "reactions_ev": [
    {
      "product": "O=C=C([S-])C#[O+].O=CF",
      "reaction_energy": 1.98,
      "barrier": 1.84,
      "error": 0.03,
      "type": "retro-[3+2] cycloaddition"
    },
    {
      "product": "FC=S.O=C=C1OC1=O",
      "reaction_energy": 3.46,
      "barrier": 3.56,
      "error": 0.03
    }
  ]
}

* * *

{
  "reactant": "C/C(CS)=C(/Br)CN=C=O",
  "reactions_ev": [
    {
      "product": "C[C@]1([C@@H](Br)CN=C=O)CS1",
      "reaction_energy": -0.27,
      "barrier": 2.52,
      "error": 0.03
    },
    {
      "product": "C=C(Br)C(=C)CS.N=C=O",
      "reaction_energy": 0.82,
      "barrier": 2.82,
      "error": 0.03,
      "type": "loss of isocyanic acid"
    },
    {
      "product": "C=C(C)/C(Br)=C/N=C=O.S",
      "reaction_energy": 0.78,
      "barrier": 2.91,
      "error": 0.09,
      "type": "loss of hydrogen sulfide"
    },
    {
      "product": "C=C(Br)C(C)(CS)N=C=O",
      "reaction_energy": 0.01,
      "barrier": 2.95,
      "error": 0.09,
      "type": "[1,3] shift of a group"
    },
    {
      "product": "O=C1CC(CS)=C(Br)CN1",
      "reaction_energy": -0.62,
      "barrier": 3.96,
      "error": 0.03
    }
  ]
}

* * *

{
  "reactant": "C=C=CC(C)(OC)OC",
  "reactions_ev": [
    {
      "product": "C=C/C=C(/C)OC.C=O",
      "reaction_energy": 0.01,
      "barrier": 1.92,
      "error": 0.02,
      "type": "loss of formaldehyde"
    },
    {
      "product": "C=C/C=C(\\C)OC.C=O",
      "reaction_energy": -0.12,
      "barrier": 1.98,
      "error": 0.02,
      "type": "loss of formaldehyde"
    },
    {
      "product": "C#C/C=C(\\C)OC.CO",
      "reaction_energy": 0.65,
      "barrier": 2.91,
      "error": 0.02,
      "type": "loss of methanol"
    },
    {
      "product": "C=C=CC(=C)OC.CO",
      "reaction_energy": 0.77,
      "barrier": 2.99,
      "error": 0.02,
      "type": "loss of methanol"
    },
    {
      "product": "C=C=CC(C)=O.COC",
      "reaction_energy": 0.21,
      "barrier": 3.28,
      "error": 0.02
    },
    {
      "product": "COC1(OC)C[C@H]2C[C@H]21",
      "reaction_energy": -0.11,
      "barrier": 4.01,
      "error": 0.02
    }
  ]
}

* * *

{
  "reactant": "C/N=C(\\N)C/C(O)=N/C",
  "reactions_ev": [
    {
      "product": "C=C(N)NC.CN=C=O",
      "reaction_energy": 0.76,
      "barrier": 1.4,
      "error": 0.03
    },
    {
      "product": "CNC1(O)CC(=N)N1C",
      "reaction_energy": 0.7,
      "barrier": 2.2,
      "error": 0.03
    },
    {
      "product": "C=C(O)NC.CN=C=N",
      "reaction_energy": 1.63,
      "barrier": 2.63,
      "error": 0.03
    }
  ]
}

* * *

{
  "reactant": "C/C=C/[S+](C)O[B-](F)(F)F",
  "reactions_ev": [
    {
      "product": "CC(F)[CH-][S+](C)OB(F)F",
      "reaction_energy": 1.5,
      "barrier": 1.9,
      "error": 0.03,
      "type": "[1,5] shift of a group"
    },
    {
      "product": "C/C=[C-]/[S+](C)O.FB(F)F",
      "reaction_energy": 2.59,
      "barrier": 2.72,
      "error": 0.03
    }
  ]
}

* * *

{
  "reactant": "C=CC1=CC(C)CCC1",
  "reactions_ev": [
    {
      "product": "C[C@H]1CCCC2=CC[C@H]21",
      "reaction_energy": 0.65,
      "barrier": 2.07,
      "error": 0.02,
      "type": "ring closure (ring of 4)"
    }
  ]
}